Isomers by computed energy, kJ/mol (electronic energies, gas phase; best shapes found; ±2 kJ/mol)

C=CC(=C)CCC=N < C=CC12CCCN1C2 < C=C=C1CCCNC1 < C=C=C(CC)CN=C < C=CCNCC#CC
0, 19, 22, 88, 112

COC1(C(=O)Cl)SCC1=O < COC1=C(Cl)OC(=O)CS1 < CO/C(C(=O)Cl)=C(\O)C=S
0, 6, 21

O=C(F)C#CC1CN1 < O=C(F)/C=C1\C2CN12 < C=[NH+]C=C=C=C([O-])F < O=C(F)/C=C1/[C@H]2N[C@@H]12 < OC(F)=C=C=C1CN1
0, 6, 34, 46, 167

C/C(CCl)=C1/CCC(O)C1 < C=C/C(CCO)=C(/C)CCl < C/C=C(CCO)\C(C)=C\Cl < C/C(=C/Cl)C1(CCO)CC1
0, 72, 74, 101

C[C@@H]1C=C2N=NS[C@H]21 < C[C@@H]1[C@@H]2[C@H]1[C@]21N=NS1 < C[C@@H]1[C@H]2/C(=N/N=S)[C@@H]12
0, 114, 173

CP1CCN(CCl)C1=O < C=CP(C)C(=O)NCCl < CP1CCO/C1=N\CCl < C=C[PH+](C)C(=O)[N-]CCl
0, 67, 91, 193

C=C1C=CC(CC)=C1C < C=C1CC=C(CC)C1=C < C=C1CCC2(CC2)C1=C < CCC1=CCC2=C1CC2
0, 12, 67, 114

C=C(C(=O)SC)C(C)C < C=C1[C@@H](SC)OC[C@@H]1C < C=C(C)C(=C)C(O)SC
0, 59, 91

N[C@@H]1CC[C@H](Br)O1 < NC(O)C/C=C/Br < N[C@@H]1C[C@H](CBr)O1
0, 69, 82

CN(PCOC=O)C(F)=S < CN(C(F)=S)P(C=O)CO < CN(C(F)=S)P1COC1O
0, 59, 85